Computed activation energies (gas phase, electronic energies; closed-shell steps only; machine-learned potential)

product, barrier (kcal/mol)

B[C@H](O)[C@H]1OC=C1Cl
BC(O)/C=C(\Cl)C=O	26.1 ± 0.6
O=C[C@@]1(Cl)[BH2-][C@H]1C=[OH+]	27.5 ± 0.6
BC(O)/C=C(/Cl)C=O	28.2 ± 0.6
[OH2+][BH2-]/C=C1/OC=C1Cl	69.0 ± 0.6
C=C(O)CC1(O)CCO1
C=C(C)O.O=C1CCO1	38.6 ± 0.4
C=C(O)CC(=O)CCO	46.8 ± 0.4
C=C(O)CC(=C)O.C=O	53.6 ± 0.4
C=C.C=C(O)CC(=O)O	74.8 ± 0.4
Cl[C@H](Br)[C@H]1CO1
Cl[C@H]1OC[C@@H]1Br	51.2 ± 0.5
O=CCC(Cl)Br	60.0 ± 2.1
OC/C=C(/Cl)Br	66.1 ± 0.4
Br/C=C1\CO1.Cl	74.3 ± 0.4
CC[C@]1(S)CC[C@@H](C)[C@H]1C
CCC(=S)CCC(C)CC	70.7 ± 0.7
CC.C[C@H]1C(=S)CC[C@H]1C	78.4 ± 0.7
BrC(Br)C1CC1
Br[Br+][CH-]C1CC1	54.1 ± 2.0
Br.BrC=C1CC1	58.1 ± 0.4
C/C=C/C(Br)Br	67.6 ± 2.1
C=CCC(Br)Br	68.7 ± 2.1
C=C(C)C(Br)Br	72.7 ± 2.1
ClN1NC2=NSN=C21
N=C1N=S=N/C1=N\Cl	15.1 ± 0.6
N1=[NH+]C2=NSN=C12.[Cl-]	41.7 ± 2.1